[1,6] hydrogen shift, calculated barrier and reaction energy (electronic energies, gas phase; closed-shell steps only; ±2 kJ/mol)

barrier, reaction energy in kJ/mol
O=C(/N=C1\NP1)SC#CF | O/C(=N\C1=[PH]=N1)SC#CF | 55 | 19
C=C/N=C(/C=N)SS | C/C=N\C(C=N)=S=S | 61 | -8
C=C/N=C(/C=N)SS | C/C=N/C(C=N)=S=S | 118 | -17
CC1=NC(Cl)=C=NCC1 | CC1=CCN[C]C(Cl)=N1 | 205 | -11
C=C=C=C(C)SC | C=[S+][C-](C)C#CC | 264 | 89